Loss of ethanol, calculated (gas phase, electronic energies; products apart; closed-shell steps only; from a machine-learned potential, ±0.03 eV)

(barrier, reaction energy; eV)
- CBOC(C)(O)OCC → CBOC(C)=O.CCO: 1.80, +0.25
- C=CNC(=C=C(C)Cl)OCC → C=CNC#CC(=C)Cl.CCO: 3.04, +1.21
- CCOC1(O)OC(=O)N1C → CCO.CN1C(=O)OC1=O: 1.87, +0.32
- CCOC(CC)/C(O)=C/Br → C/C=C/C(O)=C/Br.CCO: 3.26, +0.60